Isomers by computed energy, eV (electronic energies, gas phase; best shapes found; machine-learned potential, ±0.03 eV)

CC(C)CC(=O)Cl < CC(C)C(=O)CCl < CC(C)=C(O)CCl < CC(C)/C(O)=C\Cl < CC(C)C1(Cl)CO1
0.00, 0.40, 0.75, 0.86, 1.34

C=C=NCSC(C)CN=C < C#CN1CNCC(C)SC1 < C#CCN1CNCC(C)S1 < C#CNCSC(C)CN=C < C#CN1C[NH2+][CH-]C(C)SC1
0.00, 0.04, 0.15, 0.55, 2.56

CC1=CC(C)(N)CCC1 < C=C1CCCC(C)(N)C1 < C=C1C[C@@H](C)[C@@](C)(N)C1 < C=C(C)CC/C=C(/C)N < C=CC(C)(N)CC(=C)C < C=CC1(C)CC(C)(C)N1 < C=[C-]C(C)([NH3+])CC(=C)C
0.00, 0.06, 0.25, 0.80, 1.03, 1.19, 3.99

CC1=N[C@@H]2C[C@@H]2C(F)=C1C < CC1=C(F)[C@@H]2C=N[C@@]1(C)C2 < C=C1[C@]2(F)[C@@H]3N[C@@]1(C)C[C@@H]32
0.00, 0.14, 0.49

C=CC(=O)C(C)(N)CN=C < C=C[C@@]12N[C@]1(C)CN(C)O2 < C=C=C1ON(C)CC1(C)N < CC#CON(C)CC(C)=N < C#C[C-]1ON(C)CC1(C)[NH3+]
0.00, 1.93, 2.13, 2.99, 4.67

C/N=C1/OC(C)OC=C1O < C=CO/C(=N/C)C(O)C=O < C=CO[C@@]1(N=C)OC[C@H]1O < C=COC1(N=C)[C@@H](O)[C@@H]1O
0.00, 0.41, 1.16, 1.59